C=C(C)Br with 5 partners: lowest calculated barriers found (gas phase, electronic energies; relative to separate molecules; from a machine-learned potential, ±0.6 kcal/mol)

| partner | products | barrier (kcal/mol) | reaction energy (kcal/mol) |
|---|---|---|---|
| aniline | C[C@@H](Br)C[C@@H]1C=CC=CC1=N | 42 | 2 |
| acetic acid | CC(=O)OC(C)(C)Br | 35 | -16 |
| hydrogen bromide | CC(C)(Br)Br | 32 | -20 |
| methylborane | CBCC(C)Br | -3 | -36 |
| nitrone | CN1CCC(C)(Br)O1 | 15 | -37 |